Loss of methane, calculated (electronic energies, gas phase; products apart, ions in contact; closed-shell steps only)

reaction energy in kJ/mol
C/[O+]=C/O → C.[O+]#CO: +129 ± 1
CS[C@@H](O)[C@H](C)O → C.CC(=O)C(O)S: +24 ± 2
CC(=O)/C(C)=C(\C)SCS → C.C=C(SCS)C(C)=C=O: +102 ± 3
CC(=N)CN(C)NS → C.CN1CC(=N)SN1: -1 ± 2
C=CC[C@@H](O)[C@H](C)O → C.C=CCC(O)C=O: +52 ± 1
COCC(O)CO → C.O=C(CO)CO: -14 ± 1
CC#C[C@@H](O)[C@H](C)O → C.CC#CC(O)C=O: +63 ± 1
C=CNC(C)(C)CCCl → C.C=C/N=C(\C)CCCl: +56 ± 3